Isomers by computed energy, kJ/mol (gas phase, electronic energies; best shapes found; machine-learned potential, ±2 kJ/mol)

isomer,energy
C[C@@H]1OCC[Si@@H]1O,0
CC(CC=O)[SiH2]O,8
C[C@@H]1O[SiH2][C@H](C)O1,40
CC1OCCO[SiH2]1,73
C=COC(C)[SiH2]O,93